Retro-[2+2] cycloaddition: 6 computed examples (electronic energies, gas phase; closed-shell steps only)

(barrier; kJ/mol)
CC(C)(C)C1COC1>>C=CC(C)(C)C.C=O  285 ± 1
C=C[Si]1(CC)COC1=O>>C=C[Si](=C=O)CC.C=O  209 ± 3
C[C@H]1O[C@H](O)S1>>CC=S.O=CO  130 ± 2
CCC(=C=O)C1CCN1>>C=C.CCC(=C=O)C=N  265 ± 9
CCC(=C=O)C1CCN1>>C=CC(=C=O)CC.C=N  300 ± 3
CN1O[C@]2(C)[C@H](Cl)N[C@H]12>>CC1=CN(C)O1.N=CCl  258 ± 9